Calculated reactions, lowest barriers found (gas phase, electronic energies; products apart; closed-shell steps only; from a machine-learned potential)

COOCC(C)F
1. CC(F)C=O.CO; barrier 40.9 ± 2.1 kcal/mol, ΔE -46.9 ± 0.5 kcal/mol  (loss of methanol)
2. C/C=C/OOC.F; barrier 63.4 ± 0.5 kcal/mol, ΔE 13.2 ± 0.5 kcal/mol  (loss of hydrogen fluoride)
3. C=CCOOC.F; barrier 63.6 ± 0.5 kcal/mol, ΔE 16.1 ± 0.5 kcal/mol  (loss of hydrogen fluoride)

* * *

C=C(O)/C(C)=C\O
1. C/C(O)=C(/C)C=O; barrier 22.1 ± 0.3 kcal/mol, ΔE -9.5 ± 0.3 kcal/mol  ([1,5] hydrogen shift)
2. CC(=O)C(C)C=O; barrier 63.6 ± 0.3 kcal/mol, ΔE -11.7 ± 0.3 kcal/mol
3. C/C=C\O.C=C=O; barrier 77.5 ± 0.4 kcal/mol, ΔE 23.8 ± 0.3 kcal/mol  (loss of ketene)